Loss of water, calculated (gas phase, electronic energies; products apart; closed-shell steps only; ±0.5 kcal/mol)

(reaction energy, barrier; kcal/mol)
- CC(O)(O)C(F)Cl → C/C(O)=C(\F)Cl.O: 22, 80
- CC[C@@H](Cl)[C@](C)(N)O → C=C(N)C(Cl)CC.O: 18, 64
- C=C1C=CC1(C)OC(O)O → C=C1C=CC1(C)OC=O.O: 0, 42
- C=C=C(C#CC)CO → C#CC(=C)C#CC.O: 12, 67
- C[C@H](F)[C@@H](C)O → C/C=C(/C)F.O: 13, 78
- CC(O)(O)C(F)Cl → CC(=O)C(F)Cl.O: 11, 47
- OC1N=CC/C1=C/S → O.S/C=C1/C=CN=C1: 9, 62
- C[C@@H]1CC[C@@H](C)[C@](O)(C#N)N1 → C[C@@H]1CC[C@@H](C)C(C#N)=N1.O: 11, 53
- C[C@@H]1[C@@H](F)[C@@]1(C)O → C=C1[C@H](C)[C@H]1F.O: 25, 79
- C=C(CC)C(C)(O)C(C)=O → C=C(CC)C(=C)C(C)=O.O: 15, 70
- C[C@@H](O)S[C@@H](C)F → C=CSC(C)F.O: 17, 71
- C=C1COPC1(N)O → C=C1COPC1=N.O: 9, 52
- CC(C)C(O)(O)C=O → CC(C)=C(O)C=O.O: 10, 72
- CC(C)(O)C(C)(CCl)ON → C=C(C)C(C)(CCl)ON.O: 17, 72